Isomers, calculated energies in kcal/mol (gas phase, electronic energies; best shapes found; from a machine-learned potential, ±0.6 kcal/mol)

| isomer | energy |
|---|---|
| N#C/C=C1/NCC1=N | 0 |
| N#CCNC=C=C=N | 19 |
| N#CCNC#CC=N | 24 |
| N=C=C=C1NCC1=N | 36 |

---

| isomer | energy |
|---|---|
| C[C@@H]1OC=C[C@@]1(C)CO | 0 |
| C/C=C(\C)C(O)CC=O | 1 |
| C=COC(C)/C(C)=C/O | 15 |

---

| isomer | energy |
|---|---|
| CN(C)C(CCl)C(=O)F | 0 |
| C=NC(F)(CCCl)OC | 10 |
| C/N=C(/OC)C(F)CCl | 13 |
| C=CN(C)C(F)(Cl)OC | 15 |
| CO[C@@]1(F)[C@H](CCl)N1C | 30 |

---

| isomer | energy |
|---|---|
| CC(C)C(=N)CC(=S)C=O | 0 |
| CC(C)C1(N)CC(=S)C1=O | 7 |
| CC(C)C(=[NH2+])CC([S-])=C=O | 17 |

---

| isomer | energy |
|---|---|
| C/C(O)=C(/F)C(N)=S | 0 |
| C/C(O)=C(/F)C(=N)S | 14 |
| C=C(O)/C(F)=C(/N)S | 20 |
| CC1(O)SC(N)=C1F | 21 |
| C[C@@H](O)[C@@]1(F)SC1=N | 25 |
| CC1(O)[NH2+]C([S-])=C1F | 41 |

---

| isomer | energy |
|---|---|
| CB(O)CC(C)=S | 0 |
| CB(C)OC(C)=S | 7 |
| CB(S)CC(C)=O | 11 |
| CB1CC(C)(S)O1 | 15 |

---

| isomer | energy |
|---|---|
| C[C@@H](N)[C@H](Cl)C=O | 0 |
| CC(N)/C(Cl)=C\O | 4 |
| CN/C=C\C(O)Cl | 11 |

---

| isomer | energy |
|---|---|
| NC(=O)C1CCCO1 | 0 |
| C=CCC(O)C(N)=O | 8 |
| NC(=O)/C=C\CCO | 9 |
| NC(=O)/C=C/CCO | 10 |
| N=C(O)C1CCCO1 | 12 |
| N/C(O)=C/CCC=O | 25 |

---

| isomer | energy |
|---|---|
| C=C(C(C)=O)C(N)=O | 0 |
| CC1=C(N)OCC1=O | 4 |
| CC(=C=O)CC(N)=O | 9 |
| CC1(C(N)=O)CC1=O | 27 |
| C/C(C=C=O)=C(\N)O | 29 |
| CC1(C(=N)O)CC1=O | 40 |

---

| isomer | energy |
|---|---|
| CC(=N)CNC(=N)O | 0 |
| C=C(C)NC(=O)NN | 13 |
| C=C(C)/N=C(/O)NN | 29 |
| C=C(C)NC1(O)NN1 | 48 |
| C=C(C)N/C(O)=[NH+]\[NH-] | 62 |
| CC(C)=[NH+]C1([O-])NN1 | 65 |